Computed barriers and reaction energies (electronic energies, gas phase; products apart; ±0.6 kcal/mol)

reactant: C(#[CH:1])[S:2][CH:3]1CCC[CH2:4]1
product: C(=[CH2:1])=[S:2].C1C[CH:3]=[CH:4]C1
bonds: broken S2-C3, C4-H5; formed C1-H5
barrier: 37.5 kcal/mol
reaction energy: +8.3 kcal/mol

reactant: C(#[CH:1])[S:2][CH:3]1CCCC1
product: C(=[CH:1][CH:3]1CCCC1)=[S:2]
bonds: broken S2-C3; formed C1-C3
barrier: 67.2 kcal/mol
reaction energy: -14.7 kcal/mol

reactant: C(SC1CCC[CH2:2]1)#[CH:1]
product: [C]1S[C@H]2CCC[C@@H:2]2[CH2:1]1
bonds: broken C2-H3; formed C1-C2, C1-H3
barrier: 69.8 kcal/mol
reaction energy: +15.6 kcal/mol

reactant: C(SC1CC[CH2:2][CH2:3]1)#[CH:1]
product: [C]1S[C@@H]2CC[CH2:2][C@H:1]1[CH2:3]2
bonds: broken C2-C3; formed C1-C2, C1-C3
barrier: 89.9 kcal/mol
reaction energy: +4.4 kcal/mol